Isomers by computed energy, kcal/mol (gas phase, no zero-point energy; best shapes found; ±0.7 kcal/mol)

C=C(C)/C(=C/C#N)C(C)C  0.0
C=C/C=C(\CC#N)C(C)C  1.4
CC(C)/C(=C\C#N)C1CC1  6.6
CC1(C)[C@H](C#N)[C@H]1C1CC1  13.6
CC(C)=C(C=C=N)C1CC1  32.5

C[SiH2]C[C@]12ON[C@H](CC1=O)S2  0.0
C[SiH2]CC1(S)ON=CCC1=O  5.6
C[SiH2]CC(=S)C(=O)C/C=N\O  8.4
C[SiH2]C[C@]12ON=CC[C@@]1(O)S2  10.8
C[SiH2]CC(=S)C(=O)CCN=O  24.7
C[SiH2]/C=C(\S)C(=O)CCN=O  27.7

C=C(/C=C/C)B(O)O  0.0
C=C(C)C(=C)B(O)O  0.2
C=CCC(=C)B(O)O  6.7
C=C(B(O)O)C1CC1  9.1
C=C1B(O)OC1CC  15.8
CC1(C2CC2)OB1O  37.6

C=CC(=N)C(=O)Br  0.0
O=C(Br)C1=CCN1  14.2
O/C(Br)=C1/C=CN1  35.9

C/C(O)=C/C(=O)S  0.0
C/C(O)=C/C(O)=S  1.0
CC(=O)/C=C(/O)S  13.4

C=CC/C=C(/C1CC1)S(C)(=O)=O  0.0
C=S1(=O)OCCCC=C1C1CC1  37.7
C=CC/C=C(/C1CC1)S(=C)(=O)O  47.1
C=C1CC1C(C1CC1)=S(C)(=O)O  63.4